Calculated reactions, lowest barriers found (electronic energies, gas phase; relative to separate molecules; products apart, ions in contact; closed-shell steps only)

**BrC=C1CCC1.C=C(C)[SiH2]O**

| product | barrier (kJ/mol) | reaction energy (kJ/mol) | kind |
|---|---|---|---|
| C=C(CC(Br)C1CCC1)[SiH2]O | 136 ± 3 | -115 ± 3 | addition |
| C[C@@H](C[C@@H](Br)C1=CCC1)[SiH2]O | 137 ± 3 | -100 ± 3 | addition |
| C[C@@H](C[C@H](Br)C1=CCC1)[SiH2]O | 140 ± 3 | -95 ± 3 | addition |
| C=C(CC1(CBr)CCC1)[SiH2]O | 145 ± 3 | -114 ± 3 | addition |
| CC(C)([SiH2]O)C(Br)C1=CCC1 | 155 ± 3 | -95 ± 3 | addition |
| C/C(CC(Br)C1CCC1)=[SiH]/O | 184 ± 3 | -30 ± 3 | addition |
| C=C(C)[Si@@H](O)[C@H](Br)C1CCC1 | 202 ± 3 | -147 ± 3 | addition |
| C=C(C)[SiH2]OC1(CBr)CCC1 | 213 ± 3 | -81 ± 3 | addition |

**CP(C)(=O)Cc1cccs1**

| product | barrier (kJ/mol) | reaction energy (kJ/mol) | kind |
|---|---|---|---|
| CP(C)(O)=Cc1cccs1 | 228 ± 3 | +132 ± 3 | [1,3] hydrogen shift |
| C=C1CC=CS1.C=[P+](C)[O-] | 293 ± 3 | +275 ± 3 |  |
| CP1(=O)CC2(C=CCS2)C1 | 313 ± 3 | +100 ± 3 |  |
| C=[P+](C)[O-].Cc1cccs1 | 396 ± 3 | +189 ± 3 |  |

**CC1=NCC/C(=N/N)O1**

| product | barrier (kJ/mol) | reaction energy (kJ/mol) | kind |
|---|---|---|---|
| C=C=NCC/C(O)=N/N | 243 ± 3 | +114 ± 3 |  |
| C=C=NN.C=NC(C)=O | 254 ± 3 | +217 ± 3 | retro-[4+2] cycloaddition |
| C=C1NCC/C(=N/N)O1 | 293 ± 3 | +63 ± 3 | [1,3] hydrogen shift |
| C/C(O)=N/CC=C=NN | 297 ± 3 | +139 ± 3 |  |
| CC1=NCC=C(NN)O1 | 297 ± 3 | +53 ± 3 | [1,3] hydrogen shift |
| CC(=O)/N=C\C/C=N/N | 336 ± 3 | +50 ± 3 |  |

**CC1C2=C(OCS2)P1C**

| product | barrier (kJ/mol) | reaction energy (kJ/mol) | kind |
|---|---|---|---|
| C/C=C1\SCO\C1=P\C | 130 ± 3 | -17 ± 3 | ring opening |
| C[C@@H]1C2=[S+][CH-]O[C@@H]2P1C | 302 ± 3 | +152 ± 9 | hydrogen shift |
| C.CC1=C2SCOC2=P1 | 317 ± 9 | +161 ± 3 | loss of methane |

**CCC(C)Cl.N/C(=C/F)CS**

| product | barrier (kJ/mol) | reaction energy (kJ/mol) | kind |
|---|---|---|---|
| CCC(C)[SH+]C/C(N)=C\F.[Cl-] | 268 ± 3 | +111 ± 3 | substitution at carbon |

**C=C(C)[C@@H](Br)[C@H](C)CN**

| product | barrier (kJ/mol) | reaction energy (kJ/mol) | kind |
|---|---|---|---|
| C/C(=C/C(C)CN)CBr | 187 ± 9 | +1 ± 3 | [1,3] shift of a group |
| Br.C=C(C)/C=C(/C)CN | 212 ± 3 | +83 ± 3 | loss of hydrogen bromide |
| C=C(C)/C=C(/C)C[NH3+].[Br-] | 213 ± 3 | +25 ± 3 | loss of bromide |
| C[C@@H]1CNC(C)(C)[C@H]1Br | 290 ± 3 | -60 ± 3 |  |

**CP(C)(=O)Cc1ccc(N)cc1**

| product | barrier (kJ/mol) | reaction energy (kJ/mol) | kind |
|---|---|---|---|
| CP(C)(O)=Cc1ccc(N)cc1 | 238 ± 4 | +144 ± 4 | [1,3] hydrogen shift |
| CP(C)(=O)CC1=CCC(=N)C=C1 | 342 ± 4 | +115 ± 4 | hydrogen shift |

**C/C=C(/C)C(=O)/C=N\C**

| product | barrier (kJ/mol) | reaction energy (kJ/mol) | kind |
|---|---|---|---|
| C=C/C(C)=C(O)/C=N\C | 139 ± 3 | +31 ± 3 | [1,5] hydrogen shift |
| C=N[C@@H]1C(=O)[C@]1(C)CC | 218 ± 3 | +88 ± 3 |  |